Easiest reactions found, calculated (electronic energies, gas phase; relative to the pair in contact; products in contact; machine-learned potential)

Reactions of CS[CH-]C#N.O
→ O.[CH2-]SCC#N: Ea = 20.5 ± 0.4 kcal/mol, ΔE = +18.7 ± 0.4 kcal/mol
→ CSCO.[C-]#N: Ea = 54.4 ± 0.4 kcal/mol, ΔE = -2.5 ± 0.4 kcal/mol

Reactions of O.[CH-]=C=Cc1ccc(N)cc1
→ C=[C-]/C=C1/C=CC(N)=CC1O: Ea = 27.6 ± 0.8 kcal/mol, ΔE = +17.8 ± 0.8 kcal/mol

Reactions of C=[N+]([O-])[O-].N=C=NCC1CO1
→ C=[N+]([O-])OCC([O-])CN=C=N: Ea = 19.7 ± 0.8 kcal/mol, ΔE = +8.1 ± 0.8 kcal/mol
→ C=[N+]([O-])OC(C[O-])CN=C=N: Ea = 26.7 ± 0.8 kcal/mol, ΔE = +5.7 ± 0.8 kcal/mol
→ [NH+]#CN(CC1CO1)CN([O-])[O-]: Ea = 41.4 ± 0.8 kcal/mol, ΔE = +19.1 ± 0.8 kcal/mol
→ C=[N+]([O-])O.N=C=NC/C=C\[O-]: Ea = 60.4 ± 2.1 kcal/mol, ΔE = -5.7 ± 0.8 kcal/mol